Isomers by computed energy, eV (gas phase, no zero-point energy; best shapes found)

| isomer | energy |
|---|---|
| C=CC(=C)Br | 0.00 |
| BrC1=CCC1 | 0.39 ± 0.02 |
| C=C1CC1Br | 0.93 ± 0.02 |

| isomer | energy |
|---|---|
| CC(=O)OC/C=C/S(C)(=O)=O | 0.00 |
| C=CC(OC(C)=O)S(C)(=O)=O | 0.03 ± 0.03 |
| CC1(O)CC=C(S(C)(=O)=O)O1 | 0.21 ± 0.03 |
| C=C1OCCC(S(C)(=O)=O)O1 | 0.77 ± 0.03 |
| C=CC(OC(=C)O)S(C)(=O)=O | 1.06 ± 0.03 |
| C=S1(=O)OCCC1OC(C)=O | 1.70 ± 0.03 |
| C=CC(OC(C)=O)=S(C)(=O)O | 1.86 ± 0.03 |
| C=CC(OC(C)=O)S(=C)(=O)O | 2.05 ± 0.03 |
| C=CC1=S(C)(=O)OC(C)(O)O1 | 2.46 ± 0.03 |

| isomer | energy |
|---|---|
| C=CC(C)=O | 0.00 |
| C=CC(=C)O | 0.42 ± 0.01 |
| OC1=CCC1 | 0.84 ± 0.01 |
| CC1CC1=O | 1.09 ± 0.01 |
| C=C=CCO | 1.31 ± 0.01 |

| isomer | energy |
|---|---|
| C[C@@]1(O)CC(N)=C(N)[C@@H](Cl)C1 | 0.00 |
| CC(=O)C/C(N)=C(/N)C(C)Cl | 0.32 ± 0.03 |
| CC(=O)CC(Cl)/C(N)=C(\C)N | 0.38 ± 0.03 |

| isomer | energy |
|---|---|
| C=C(CCC(N)=O)N(C)C | 0.00 |
| CN(C)C1(CC(N)=O)CC1 | 0.43 ± 0.03 |
| CC(=N)OC1(N(C)C)CC1 | 1.26 ± 0.03 |
| C=C(N)OC1(N(C)C)CC1 | 1.78 ± 0.03 |

| isomer | energy |
|---|---|
| CC1=C(C)[C@@H](Cl)[C@H](C)OC1=N | 0.00 |
| C/C(C=N)=C1\CO[C@@H](C)[C@@H]1Cl | 0.81 ± 0.03 |
| C=C(C(C)=C=N)[C@@H](Cl)[C@H](C)O | 1.44 ± 0.03 |
| CC(=C=N)[C@]1(C)C[C@H](O)[C@@H]1Cl | 1.67 ± 0.03 |

| isomer | energy |
|---|---|
| CC(C)[C@@H]1OC(=O)[C@@H](C)[C@@H]1C | 0.00 |
| C=CC(OC(=O)CC)C(C)C | 0.82 ± 0.02 |
| CCC(=O)OC/C=C/C(C)C | 0.84 ± 0.02 |

| isomer | energy |
|---|---|
| CCOC(=S)NO | 0.00 |
| CCO/C(S)=N/O | 0.23 ± 0.02 |
| CC[OH+]/C([S-])=N/O | 1.73 ± 0.02 |

| isomer | energy |
|---|---|
| C=C(/C=C/NC(C)=O)C(F)F | 0.00 |
| C=C(C/C=N/C(C)=O)C(F)F | 0.44 ± 0.03 |
| C=C(/C=C/N=C(\C)O)C(F)F | 0.47 ± 0.03 |

| isomer | energy |
|---|---|
| CC1=CC=NC(=O)C1(O)Cl | 0.00 |
| CC1=C(Cl)OC(N=C=O)C1 | 0.02 ± 0.03 |
| CC1=C[C@@H]2NC(=O)[C@@]1(Cl)O2 | 0.50 ± 0.03 |
| CC1=C[C@@H]2N=C(O)[C@@]1(Cl)O2 | 1.08 ± 0.03 |